Easiest reactions found, calculated (electronic energies, gas phase; relative to separate molecules; products apart, ions in contact; closed-shell steps only; machine-learned potential)

Reactions of C[C@H]1COC2=C(Cl)[C@H]21
  CC1C=C(Cl)[C]OC1   Ea = 44 ± 2 kJ/mol; energy change -80 ± 2 kJ/mol
  C=CC.O=C1C=C1Cl   Ea = 102 ± 2 kJ/mol; energy change -43 ± 2 kJ/mol


Reactions of CS(=O)C1=CCCC1[SiH3]
  [CH2-][S+](O)C1=CCCC1[SiH3]   Ea = 210 ± 3 kJ/mol; energy change +122 ± 3 kJ/mol
  C[S+](O)C1=C[CH-]CC1[SiH3]   Ea = 254 ± 3 kJ/mol; energy change +97 ± 3 kJ/mol
  C[S+](O)C1=CCCC1[SiH2-]   Ea = 307 ± 3 kJ/mol; energy change +224 ± 3 kJ/mol


Reactions of CC(=O)C/C=[O+]\[O-]
  C=COOC(C)=O   Ea = 68 ± 1 kJ/mol; energy change -121 ± 1 kJ/mol
  CC1(CC=O)OO1   Ea = 101 ± 2 kJ/mol; energy change -88 ± 1 kJ/mol
  C=C=O.C=COO   Ea = 128 ± 2 kJ/mol; energy change +33 ± 1 kJ/mol


Reactions of CC(C)(C)OCN(N)C=S
  C=C(C)C.NN(C=S)CO   Ea = 263 ± 3 kJ/mol; energy change +68 ± 3 kJ/mol
  CC(C)(C)OCN([NH3+])[C-]=S   Ea = 282 ± 3 kJ/mol; energy change +279 ± 3 kJ/mol
  CC(C)(C)O[CH-]N([NH3+])C=S   Ea = 305 ± 3 kJ/mol; energy change +283 ± 3 kJ/mol


Reactions of CPCC(C)[SiH3]
  CC1CPC[SiH2]1.[H][H]   Ea = 326 ± 2 kJ/mol; energy change +33 ± 2 kJ/mol
  C=CCPC.[SiH4]   Ea = 345 ± 2 kJ/mol; energy change +116 ± 2 kJ/mol
  CCCPC[SiH3]   Ea = 348 ± 2 kJ/mol; energy change -13 ± 2 kJ/mol
  C=C[SiH3].CPC   Ea = 349 ± 9 kJ/mol; energy change +90 ± 2 kJ/mol


Reactions of CC1=CCC1(S)N(C)O
  CC1=CCC1([S-])[NH+](C)O   Ea = 122 ± 3 kJ/mol; energy change +47 ± 3 kJ/mol
  CN(O)[C@]12CC[C@@]1(C)S2   Ea = 242 ± 3 kJ/mol; energy change -16 ± 3 kJ/mol
  C/C=C(/C)C(=S)N(C)O   Ea = 248 ± 3 kJ/mol; energy change -112 ± 3 kJ/mol
  C=NC1(S)CC=C1C.O   Ea = 253 ± 3 kJ/mol; energy change -78 ± 3 kJ/mol
  CC1=CCC1=S.CNO   Ea = 316 ± 3 kJ/mol; energy change +66 ± 3 kJ/mol


Reactions of O=C(O)C[C@H]1CCC=C1[C@H]1CO1
  O=C1C[C@H]2CCC=C2[C@@H](CO)O1   Ea = 204 ± 2 kJ/mol; energy change -66 ± 2 kJ/mol
  CC(=O)C1=CCCC1CC(=O)O   Ea = 264 ± 9 kJ/mol; energy change -133 ± 2 kJ/mol
  O=C/C=C1\CCCC1CC(=O)O   Ea = 277 ± 9 kJ/mol; energy change -103 ± 2 kJ/mol
  O=C1C[C@H]2CC[C@@H](O1)[C@@H]2[C@H]1CO1   Ea = 290 ± 2 kJ/mol; energy change -12 ± 2 kJ/mol
  C1=CC(C2CO2)=CC1.CC(=O)O   Ea = 300 ± 2 kJ/mol; energy change +78 ± 2 kJ/mol


Reactions of C=C(Br)C(N)CCC
  C/C(Br)=C/N.C=CC   Ea = 232 ± 2 kJ/mol; energy change +74 ± 2 kJ/mol
  C/C(Br)=C\N.C=CC   Ea = 243 ± 2 kJ/mol; energy change +88 ± 2 kJ/mol
  C=CC(=[NH2+])CCC.[Br-]   Ea = 270 ± 2 kJ/mol; energy change 0 ± 2 kJ/mol
  C=C(Br)/C=C/CC.N   Ea = 320 ± 2 kJ/mol; energy change +52 ± 2 kJ/mol
  C=C(Br)/C=C\CC.N   Ea = 326 ± 3 kJ/mol; energy change +66 ± 2 kJ/mol
  CCC[C@H]1N[C@@]1(C)Br   Ea = 327 ± 2 kJ/mol; energy change +33 ± 2 kJ/mol
  C[C@H]1C[C@@H](N)[C@]1(C)Br   Ea = 420 ± 2 kJ/mol; energy change -11 ± 2 kJ/mol
  C=C(Br)C=N.CCC   Ea = 441 ± 2 kJ/mol; energy change +75 ± 2 kJ/mol


Reactions of NC1CCC(=O)C=N1
  N=CCCC(=O)C=N   Ea = 239 ± 2 kJ/mol; energy change +53 ± 2 kJ/mol
  NC1=NC(C=O)CC1   Ea = 252 ± 2 kJ/mol; energy change -30 ± 2 kJ/mol
  O[C@]12C=N[C@H](CC1)N2   Ea = 277 ± 2 kJ/mol; energy change +28 ± 2 kJ/mol
  C=NC1CCC(=O)N1   Ea = 292 ± 2 kJ/mol; energy change -39 ± 2 kJ/mol
  NC1CC=C(O)C=N1   Ea = 306 ± 2 kJ/mol; energy change +38 ± 2 kJ/mol
  NC1=NC=C(O)CC1   Ea = 319 ± 9 kJ/mol; energy change -13 ± 2 kJ/mol
  CCC(=O)/C=N\C=N   Ea = 443 ± 2 kJ/mol; energy change +73 ± 2 kJ/mol


Reactions of C[SiH2]/C=N/P.O=C1NN=C1Cl
  C[SiH2]/C=N/PN/N=C(/Cl)C=O   Ea = 174 ± 3 kJ/mol; energy change -152 ± 3 kJ/mol


Reactions of C=CC1=CCCC1C#N
  N#C[C@H]1CC[C@H]2CC=C21   Ea = 213 ± 3 kJ/mol; energy change +97 ± 3 kJ/mol
  C/C=C1\C=CCC1C#N   Ea = 340 ± 3 kJ/mol; energy change -5 ± 3 kJ/mol
  C/C=C1/[C@H](C#N)[C@@H]2C[C@H]12   Ea = 419 ± 3 kJ/mol; energy change +132 ± 3 kJ/mol


Reactions of C#C[C@H](CC)[C@H](S)CS
  C=C=CCC.S=CCS   Ea = 181 ± 3 kJ/mol; energy change +100 ± 3 kJ/mol
  C=C=CCC.S/C=C\S   Ea = 267 ± 3 kJ/mol; energy change +97 ± 3 kJ/mol
  C=C1SC[C@@H](S)[C@H]1CC   Ea = 276 ± 3 kJ/mol; energy change -138 ± 3 kJ/mol
  C=C1S[C@H](CS)[C@H]1CC   Ea = 287 ± 3 kJ/mol; energy change -78 ± 3 kJ/mol
  C#C/C(=C/CS)CC.S   Ea = 310 ± 3 kJ/mol; energy change +81 ± 3 kJ/mol
  C#CC(CC)C(=C)S.S   Ea = 329 ± 3 kJ/mol; energy change +91 ± 3 kJ/mol